Addition: 10 computed examples (electronic energies, gas phase; relative to separate molecules; closed-shell steps only)

(barrier, reaction energy; kcal/mol)
- CC(=O)OS.O=C=C1CP1 → C=C(OS)OC(=O)C1CP1: 34.3 ± 0.7, -12.6 ± 0.7
- CC(=O)Cl.CN1CC1S → CN1C[C@H]1S[C@@](C)(O)Cl: 41.6 ± 0.6, -6.9 ± 0.6
- C/N=N/C1=CS1.CC(O)CSN → CN/N=C1/S[C@H]1C[C@@H](O)CSN: 41.6 ± 0.8, -50.8 ± 0.8
- C#CC(S)C=N.C/C(C=O)=N/O → C=C(C=O)N(O)C(=C)C(S)C=N: 44.4 ± 0.8, -20.3 ± 0.8
- FC1=COC1.O=c1nn[nH][nH]1 → O[C@]1([C@@H]2OC=C2F)N=NNN1: 44.2 ± 0.8, -4.4 ± 0.8
- CC1C(=S)N1C.Oc1cnco1 → CC1=C(SC2(O)CN=CO2)N1C: 57.1 ± 0.8, 16.7 ± 0.8
- CC1CB1O.N=C(F)C=O → C[C@H]1CB1O[C@@](N)(F)C=O: 34.4 ± 0.7, -15.7 ± 0.7
- C=C1NCN1C.O=C1CCNC1 → CN1CNC1(C)OC1=CNCC1: 30.8 ± 0.9, -7.6 ± 0.8
- C1C[C@@H]2NO[C@H]12.CC1=NC1N=O → C[C@]1(N2O[C@@H]3CC[C@@H]32)N[C@@H]1N=O: 26.7 ± 0.9, -27.4 ± 0.8
- C=C=N/C=C/S.CC#CC(O)=S → C=C=N/C=C/SSC(O)=C=CC: 38.8 ± 2.2, -10.2 ± 0.8